Calculated relative energies of isomers, kcal/mol (electronic energies, gas phase; best shapes found; ±0.6 kcal/mol)

| isomer | energy |
|---|---|
| C[C@H]1CCO[C@@]1(C)Cl | 0 |
| CC(=O)C(C)CCCl | 2 |
| C=C[C@H](C)[C@@](C)(O)Cl | 12 |
| C=C(Cl)C(C)CCO | 19 |

| isomer | energy |
|---|---|
| C=C(OC)OC(C)=O | 0 |
| COC1(C)OCC1=O | 18 |
| COC1(C(C)=O)CO1 | 24 |
| C=C1OCC1(O)OC | 31 |
| CO[C@]12CO[C@@]1(C)O2 | 45 |

| isomer | energy |
|---|---|
| C=C(O)C(C)(F)OC | 0 |
| CC1(C)OC1(O)CF | 4 |
| C=C(O)C(C)(C)OF | 70 |

| isomer | energy |
|---|---|
| CN/C=C/C(F)=N/CS | 0 |
| CNC=C=C(F)NCS | 30 |
| CNC=C=C(F)[NH2+]C[S-] | 59 |
| C[NH2+]C=C=C(F)[N-]CS | 60 |

| isomer | energy |
|---|---|
| CSCN=C(N)N | 0 |
| CSCNC(=N)N | 1 |
| NC1(N)CSCN1 | 1 |
| CSC/N=C(/[NH-])[NH3+] | 38 |

| isomer | energy |
|---|---|
| C=CC(=S)/C=C(/N)CS | 0 |
| N/C(CS)=C1\CCC1=S | 0 |
| C=C/C(S)=C\C(N)=C\S | 5 |
| C=CC(S)C1=C(N)CS1 | 13 |
| C=CC(S)=C=C(N)CS | 22 |
| C=CC([S-])=C=C([NH3+])CS | 48 |

| isomer | energy |
|---|---|
| C/C=N/C1=C(F)C(=O)CC=C1 | 0 |
| C/C=N/C1=C(F)C(=O)[C@H]2C[C@@H]12 | 12 |
| C=C/C=C(/N=C/C)C(F)=C=O | 39 |

| isomer | energy |
|---|---|
| O=C1CBCC(F)C1 | 0 |
| OC1=CBCC1CF | 4 |
| O=C1CBCC1CF | 8 |
| O=C=CBCCCF | 10 |
| OC1=C(CF)CBC1 | 15 |
| B=CC(=O)C(C)CF | 42 |
| C=BCC(C=O)CF | 44 |

| isomer | energy |
|---|---|
| CC1(N)CCCCC1 | 0 |
| CCCCCC(C)=N | 14 |
| C=CCCCC(C)N | 24 |
| C=CCCC[C-](C)[NH3+] | 88 |

| isomer | energy |
|---|---|
| BrC1=C2CC2OC=N1 | 0 |
| C=N/C(Br)=C1/CC1=O | 6 |
| C=C1[C]OCN=C1Br | 10 |
| BrC1=NCOC2=C1C2 | 17 |